COC(C)Br with 5 partners: lowest calculated barriers found (gas phase, no zero-point energy; relative to the pair in contact; products in contact; machine-learned potential, ±0.6 kcal/mol)

fluoride: COC(C)F.[Br-], barrier 3 kcal/mol, ΔE -33 kcal/mol
cyanide: COC(C)C#N.[Br-], barrier 8 kcal/mol, ΔE -34 kcal/mol
azide ion: COC(C)N=[N+]=[N-].[Br-], barrier 8 kcal/mol, ΔE -17 kcal/mol
tert-butyl cation: Br.C/C=[O+]/C.C=C(C)C, barrier 9 kcal/mol, ΔE +6 kcal/mol
methoxymethyl cation: C/C=[O+]/C.C=O.CBr, barrier 14 kcal/mol, ΔE -8 kcal/mol